Lowest calculated barriers found (gas phase, electronic energies; relative to separate molecules; from a machine-learned potential, ±0.8 kcal/mol)

C/N=C/CON.FC1NC1=S
* CN(/C=C/ON)S[C@H]1N[C@@H]1F, barrier 28 kcal/mol   ΔE -11 kcal/mol  (addition)
* C=N[C@H](CON)[C@@]1(S)N[C@H]1F, barrier 31 kcal/mol   ΔE -24 kcal/mol  (addition)
* C=N[C@H](CON)[C@]1(S)N[C@H]1F, barrier 32 kcal/mol   ΔE -24 kcal/mol  (addition)
* CN(CCON)SC1=NC1F, barrier 38 kcal/mol   ΔE -10 kcal/mol  (addition)
* CN(CCON)S[C]C(=N)F, barrier 60 kcal/mol   ΔE 0 kcal/mol


CC/N=C(/Cl)C=S
* C/C=N/C(Cl)=C\S, barrier 25 kcal/mol   ΔE -10 kcal/mol  ([1,5] hydrogen shift)